Computed barriers and reaction energies (gas phase, no zero-point energy; reactants and products apart; closed-shell steps only; machine-learned potential)

CCC[PH:3]C.SC1=[CH:1]C[CH:2]=N1>>CCC[P:3](C)[CH:1]1C[CH2:2]N=C1S
broken P3–H4; formed C1–P3, C2–H4
reaction energy -1.23 ± 0.03 eV, barrier 1.25 ± 0.03 eV

CCC[PH:3]C.SC1=[CH:1]C[CH:2]=N1>>CCC[P:3](C)[CH:2]1C[CH2:1]C(S)=N1
broken P3–H4; formed C1–H4, C2–P3
reaction energy -1.29 ± 0.03 eV, barrier 1.37 ± 0.03 eV

CC[CH2:3]PC.SC1=[CH:1]C[CH:2]=N1>>CC[C@H:3](PC)[C@H:2]1C[CH2:1]C(S)=N1
broken C3–H4; formed C1–H4, C2–C3
reaction energy -1.13 ± 0.03 eV, barrier 2.18 ± 0.03 eV

CPCC[CH3:3].SC1=[CH:1]C[CH:2]=N1>>CPCC[CH2:3][CH:2]1C[CH2:1]C(S)=N1
broken C3–H4; formed C1–H4, C2–C3
reaction energy -1.12 ± 0.03 eV, barrier 2.29 ± 0.03 eV

CPC[CH2:3]C.SC1=[CH:1]C[CH:2]=N1>>CPC[C@@H:3](C)[C@H:1]1C[CH2:2]N=C1S
broken C3–H4; formed C1–C3, C2–H4
reaction energy -1.09 ± 0.03 eV, barrier 2.39 ± 0.03 eV

CCCP[CH3:3].S[C:1]1=[CH:2]CC=N1>>CCCP[CH2:3][C:1]1(S)N=CC[CH2:2]1
broken C3–H4; formed C1–C3, C2–H4
reaction energy -0.88 ± 0.03 eV, barrier 2.41 ± 0.09 eV

* * *

CN(C)[CH:2]([O:1]C)[OH:3]>>CN(C)[CH:2]=[O:3].C[OH:1]
broken O1–C2, O3–H4; formed O1–H4
reaction energy -0.07 ± 0.02 eV, barrier 1.46 ± 0.02 eV

CO[CH:1]([OH:2])[N:3](C)C>>CO[CH:1]=[O:2].C[NH:3]C
broken C1–N3, O2–H4; formed N3–H4
reaction energy +0.11 ± 0.02 eV, barrier 1.53 ± 0.02 eV

C[N:4](C)[CH:3](O)[O:2][CH3:1]>>C[N:4](C)[CH3:1].O[CH:3]=[O:2]
broken C1–O2, C3–N4; formed C1–N4
reaction energy -0.16 ± 0.02 eV, barrier 2.91 ± 0.02 eV

CO[CH:1](N(C)C)[OH:2]>>CO[C:1](N(C)C)=[O:2].[H:3][H:4]
broken C1–H3, O2–H4; formed H3–H4
reaction energy 0.00 ± 0.02 eV, barrier 3.61 ± 0.02 eV

* * *

C1=[S+]C[CH:2]=C1[O-:3].C1[C@H]2C[NH:1][C@@H]1O2>>C1=C([OH:3])[C@H:2]([N:1]2C[C@@H]3C[C@H]2O3)CS1
broken N1–H4; formed N1–C2, H4–O3
reaction energy -1.75 ± 0.09 eV, barrier 0.05 ± 0.09 eV

* * *

CC[SiH2]C1=C[CH2:1][CH:2]1C>>CC[SiH2]/C(C=[CH2:1])=[CH:2]\C
broken C1–C2
reaction energy -0.36 ± 0.02 eV, barrier 1.46 ± 0.02 eV

CC[SiH2]C1=C[CH2:1][CH:2]1C>>CC[SiH2]/C(C=[CH2:1])=[CH:2]/C
broken C1–C2
reaction energy -0.37 ± 0.02 eV, barrier 1.74 ± 0.03 eV

CC1C([SiH2:2][CH2:1]C)=C[CH2:3]1>>CC1C(=[SiH2:2])C=[CH:3]1.C[CH3:1]
broken C1–Si2, C3–H4; formed C1–H4
reaction energy +2.10 ± 0.02 eV, barrier 4.43 ± 0.02 eV

* * *

C1C[C@H:1]2[NH:2][C@H:3]2O1>>C1C[CH2:1][N:2]=[CH:3]O1
broken C1–C3, N2–H4; formed C1–H4
reaction energy -0.93 ± 0.02 eV, barrier 2.60 ± 0.02 eV

C1C[O:3][C@H:2]2[C@@H]1[NH:1]2>>C(C[OH:3])C1[N:1]=[CH:2]1
broken N1–H4, C2–O3; formed O3–H4
reaction energy +0.86 ± 0.02 eV, barrier 2.74 ± 0.02 eV

C1C[C@H:1]2[NH:2][C@H:3]2O1>>C1C[CH2:1][C:3](=[NH:2])O1
broken C1–N2, C3–H4; formed C1–H4
reaction energy -1.27 ± 0.02 eV, barrier 2.79 ± 0.09 eV

C1O[C@H]2[C@@H:2]([CH2:1]1)[NH:3]2>>C1OC([NH2:3])[CH:2]=[CH:1]1
broken C1–H4, C2–N3; formed N3–H4
reaction energy -0.65 ± 0.02 eV, barrier 2.80 ± 0.02 eV

C1C[C@H:1]2[NH:2][C@H:3]2O1>>C1C[CH:1]=[N:2][CH2:3]O1
broken C1–C3, N2–H4; formed C3–H4
reaction energy -0.60 ± 0.02 eV, barrier 3.00 ± 0.02 eV

* * *

CO/C=C\[C:2]#[CH:1].NC(F)/[CH:4]=C/[CH3:3]>>CO/C=C\[CH:2]=[CH:1]\[C@@H:4](C=[CH2:3])[C@@H](N)F
broken C3–H5; formed C1–C4, C2–H5
reaction energy -1.57 ± 0.04 eV, barrier 1.76 ± 0.04 eV

* * *

Cl[C@:3]1([OH:4])CCC[C@H:2]1N=[O:1]>>Cl[C:3](CCC/[CH:2]=N/[OH:1])=[O:4]
broken C2–C3, O4–H5; formed O1–H5
reaction energy -0.71 ± 0.03 eV, barrier 1.16 ± 0.03 eV

O=N[C@@H]1CCC[C@@:1]1([OH:2])[Cl:3]>>O=NC1CCC[C:1]1=[O:2].[ClH:3]
broken C1–Cl3, O2–H4; formed Cl3–H4
reaction energy +0.35 ± 0.03 eV, barrier 1.57 ± 0.03 eV

O=[N:1][C@@H:2]1CCC[C@@:3]1(O)[Cl:4]>>O=[N:1][C@@:3]1(O)CCC[C@@H:2]1[Cl:4]
broken N1–C2, C3–Cl4; formed N1–C3, C2–Cl4
reaction energy +0.14 ± 0.03 eV, barrier 1.76 ± 0.09 eV

* * *

CCC(=S)C(=C(C)[CH3:3])[NH:1][SH:2]>>CCC(=S)C(C(C)=[CH2:3])=[NH:1].[SH2:2]
broken N1–S2, C3–H4; formed S2–H4
reaction energy +0.23 ± 0.03 eV, barrier 1.98 ± 0.09 eV

CCC(C(=C(C)C)[NH:2]S)=[S:1]>>CCC(C(=C(C)C)[N-:2]S)=[SH+:1]
broken N2–H3; formed S1–H3
reaction energy +1.74 ± 0.09 eV, barrier 2.11 ± 0.09 eV

CC[C:1](C(N[SH:3])=C(C)C)=[S:2]>>CC[CH:1]1C(=C(C)C)N[S:3][S:2]1
broken S3–H4; formed C1–H4, S2–S3
reaction energy -0.83 ± 0.03 eV, barrier 2.14 ± 0.03 eV

CC[C:1](=S)[C:2](=C(C)C)[NH:3]S>>CC(C)=[C:2]=[N:3]S.CC[CH:1]=S
broken C1–C2, N3–H4; formed C1–H4
reaction energy +1.34 ± 0.03 eV, barrier 4.27 ± 0.03 eV